Isomers by computed energy, kJ/mol (electronic energies, gas phase; best shapes found; from a machine-learned potential, ±3 kJ/mol)

C[C@H]1CSSC2=C(C2)[C@]1(C)O  0
C=C(C)C(C)(O)C1=C(SS)C1  67
C[C@]1(O)[C@]2(C)C[C@@]3(SS)C[C@@]312  132

C[C@H]1[C@H](CN)CP[C@@H]1N  0
C[C@H](C=N)[C@H](CN)CP  74
C/C(=C\N)C(CN)CP  74